Lowest calculated barriers found (electronic energies, gas phase; from a machine-learned potential)

reaction, reaction energy, barrier (kcal/mol)
CC1=N/C(=C\CN)N=C1 >> Cc1cnc(C2C[NH2+]2)[n-]1  28.7 ± 0.6  30.8 ± 0.6
CC1=N/C(=C\CN)N=C1 >> Cc1cnc(/C=C/N)[nH]1  -17.0 ± 0.6  42.6 ± 0.6
CC1=N/C(=C\CN)N=C1 >> CC1=CN=C2C(CN)N12  46.0 ± 0.6  48.7 ± 0.6
CC1=N/C(=C\CN)N=C1 >> C=CC1=NC(C)(N)C=N1  1.6 ± 0.6  89.0 ± 0.6
CC1=N/C(=C\CN)N=C1 >> CC1=C=NC(CCN)=N1  70.3 ± 2.1  134.5 ± 0.6